[3+2] cycloaddition, calculated reaction energy and barrier (gas phase, electronic energies; relative to separate molecules; from a machine-learned potential)

reaction energy, barrier in eV
C=[N+](C)[O-].CP(C)c1ccccc1 → CN1C[C@H]2C=C(P(C)C)C=C[C@H]2O1: 0.05 ± 0.04, 1.12 ± 0.04
C#[N+][O-].CC(=O)Nc1ccccc1 → CC(=O)NC1=CC=C[C@H]2C=NO[C@@H]12: -0.65 ± 0.04, 0.86 ± 0.04
CC(C)c1ccccc1.O=[O+][O-] → CC(C)C1=CC=C[C@H]2OOO[C@@H]12: -1.00 ± 0.02, 0.53 ± 0.02
C=[N+](C)[O-].N#CCc1ccccc1 → CN1CN=C(Cc2ccccc2)O1: -1.06 ± 0.04, 0.57 ± 0.04